Isomers by computed energy, kcal/mol (electronic energies, gas phase; best shapes found; ±0.6 kcal/mol)

isomer,energy
CCc1cc(N)c(C)o1,0.0
CCC#CC(N)C(C)=O,31.0
CCC1=C=C(N)C(C)O1,46.4
CC=C=[C-]C([NH3+])C(C)=O,81.0

isomer,energy
CC1(NN)CC=C(Cl)C1,0.0
C/C=C(/Cl)C/C(C)=N/N,2.7
C=C(Cl)CC/C(C)=N/N,4.0
C=CC(Cl)C/C(C)=N/N,5.2
NN[C@]12CC[C@](Cl)(C1)C2,8.3
C=C[C@@]1(Cl)C[C@@]1(C)NN,25.6